Lowest calculated barriers found (gas phase, electronic energies; relative to separate molecules; closed-shell steps only)

From CC(=O)[C@H]1C[C@H]1/C=C/CCl
- C/C(O)=C/CC=C=CCCl: barrier 67.0 ± 2.1 kcal/mol   ΔE = +19.0 ± 0.7 kcal/mol

---

From C=C[C@H]1C[C@@H]1CN
- C/C=C\C=C\CN: barrier 66.6 ± 2.1 kcal/mol   ΔE = -9.6 ± 0.5 kcal/mol
- C=C=CC(C)CN: barrier 67.2 ± 2.1 kcal/mol   ΔE = +5.6 ± 0.5 kcal/mol

---

From CB1C=C1N.O=C=C1NS1
- CB1SC(=N)C(=O)C=C1N: barrier 3.1 ± 0.8 kcal/mol   ΔE = -120.5 ± 0.7 kcal/mol